Calculated reactions, lowest barriers found (gas phase, electronic energies; products apart; closed-shell steps only)

CS(=O)(=O)c1ncccc1C1CC1
1. CS(=O)(=O)C1=NC=C[C@H]2[C@@H]1C21CC1; Ea = 396 ± 9 kJ/mol, reaction energy +161 ± 4 kJ/mol

COOc1ncccc1C(=O)OC
1. C=O.COC(=O)C1C=CC=NC1=O; Ea = 112 ± 4 kJ/mol, reaction energy -111 ± 4 kJ/mol

FC(F)(F)Oc1ncccc1-c1cccs1
1. O=C1N=CC=C/C1=C1\SC=CC1C(F)(F)F; Ea = 331 ± 10 kJ/mol, reaction energy +116 ± 5 kJ/mol
2. C=C=CC(=S)c1cccnc1OC(F)(F)F; Ea = 451 ± 5 kJ/mol, reaction energy +194 ± 5 kJ/mol